Substituent effects on [R]CN=C=S with acetaldehyde enolate (substitution at carbon), calculated (gas phase, electronic energies; relative to the pair in contact; products in contact; lowest routes found; ±0.7 kcal/mol)

R = dimethylamino: C=C[O-].CN(C)CN=C=S → C=COCN(C)C.N#C[S-]

barrier, reaction energy (kcal/mol)
dimethylamino: 8.2, -23.5
acetoxy: 14.4, -31.4
H: 16.8, -20.8
isopropenyl: 18.8, -20.3
ethyl: 19.6, -21.4
trifluoromethoxy: 21.6, -28.3
dimethylphosphino: 22.0, -20.9
difluoromethyl: 22.4, -18.8
cyclopropyl: 22.7, -15.2
2-oxopropyl: 23.0, -22.0
hydroxy: 25.2, -21.1
tert-butyl: 25.7, -21.3